Calculated relative energies of isomers, kcal/mol (gas phase, no zero-point energy; best shapes found; machine-learned potential)

isomer,energy
C=CC1(C(N)=O)CP1,0.0
C=C=C(CP)C(N)=O,13.9 ± 0.6
C=C=C1CPOC1N,16.1 ± 0.6
C=C=C(CP)C(=N)O,27.8 ± 0.6
C#C/C(CP)=C(/N)O,33.4 ± 0.6

isomer,energy
COC(=O)OCC(=O)Br,0.0
COC1(Br)COC(=O)O1,4.1 ± 0.6
O=C1COC(Br)(CO)O1,5.7 ± 0.6
COC(Br)(C=O)OC=O,25.9 ± 0.6

isomer,energy
C/C=N/C(=C\N)C(=S)N=O,0.0
CC/N=C(\C=N)C(=S)N=O,18.6 ± 0.7
C[C@H]1N=C(C(=S)N=O)[C@H]1N,22.5 ± 2.1

isomer,energy
CC#CC(=O)C(=C=S)N=O,0.0
CC#CC1=C(N=O)C(=S)O1,17.8 ± 0.7
C=C=C=C(O)C(=C=S)N=O,18.4 ± 0.7
CC1=C=C([O-])C(C#[S+])=NO1,21.5 ± 2.2

isomer,energy
C/N=C1/CC(C=C=N)CO1,0.0
C/N=C1/CC(C#CN)CO1,11.3 ± 0.7
C=C(C#CN)C/C(O)=N/C,18.4 ± 0.7
C/N=C/CC(C#CN)C=O,22.1 ± 0.7

isomer,energy
N=CC1=C(NN=C=O)CC1,0.0
O=C=N/N=C1\CCC12CN2,6.2 ± 0.7
CC/C(=N\N=C=O)C1=NC1,6.5 ± 0.7

isomer,energy
C=CC1(C)CC=CCC1,0.0
C=C1CCCCCC1=C,1.6 ± 0.4
C=C1C[C@H]2CCC[C@@]12C,7.9 ± 0.4
C=C=C(C)CCCC=C,32.2 ± 0.4

isomer,energy
C/N=C(\N)C(C)Cl,0.0
CN(C)C(=N)CCl,11.2 ± 0.5
CN(C)/C(N)=C\Cl,22.4 ± 0.5
CN(C)/C([NH3+])=[C-]\Cl,83.6 ± 0.5

isomer,energy
C=C=NCC(F)NC(C)=N,0.0
C#CN1C[C@H](F)N[C@@]1(C)N,8.5 ± 0.7
C#CN(CC(N)F)C(C)=N,11.4 ± 0.7

isomer,energy
[C-]#[N+]CCCC(C)(S)OC,0.0
C=N/C=C\CC(C)(S)OC,2.2 ± 0.7
C=N/C=C/CC(C)(S)OC,3.7 ± 0.7
CO[C@](C)(S)C[C@H]1C=NC1,9.8 ± 0.7